[1,4] shift of a group: 4 computed examples (gas phase, electronic energies; closed-shell steps only; from a machine-learned potential, ±1.8 kJ/mol)

barrier, reaction energy in kJ/mol
- CS/C(N)=N\N → C[NH2+]/N=C(/N)[S-]: 222, -1
- C[C@@H](O)[Si@@H]1CS1 → C[C@H]1[OH+]C[Si@@H]1[S-]: 245, 142
- CC(=O)C/C(C)=[O+]/C(C)=O → C/[O+]=C(/C)O[C]CC(C)=O: 421, 294
- C/C=C(/C)OC(C)(C)Cl → C/C(=[O+]\[C-](C)C)C(C)Cl: 237, 201